Computed reactions, easiest found (gas phase, no zero-point energy; reactants and products apart; from a machine-learned potential, ±0.8 kcal/mol)

product, barrier, reaction energy (kcal/mol)

Start: CC/C(Cl)=C/C(F)=C\C(C)O
CCC(Cl)/C=C(F)\C=C(/C)O	45	-7
CCC1=CC(F)=CC(C)O1.Cl	48	-1
CC[C@]1(Cl)C=C(F)[C@@H]1[C@@H](C)O	52	7
CC=C=C(F)/C=C(\Cl)CC.O	77	27
C/C=C(/Cl)C=C=CC(C)O.F	85	23
C.CC/C(Cl)=C/C(F)=C\C=O	92	9
CC(O)C/C(F)=C/C1(Cl)CC1	94	9

Start: CCOC(Cl)(CC)CC(C)C
C/C=C(/CC(C)C)OCC.Cl	32	19
C=C.CCC(O)(Cl)CC(C)C	71	18
C/C=C(/Cl)CC(C)C.CCO	82	18

Start: C=C(Br)C1=NC1.O=C1C/C1=C\O
O=C1C[C@]12CC(Br)=C1CN1[C@H]2O	20	-35